Easiest reactions found, calculated (gas phase, electronic energies; relative to the pair in contact; products in contact; from a machine-learned potential)

**C=C/C=C\Cl.[CH2-]C#N**
* C#CC=C.CC#N.[Cl-], barrier 57 ± 2 kJ/mol, ΔE -103 ± 2 kJ/mol  (loss of chloride)
* C=C/C=C\CC#N.[Cl-], barrier 67 ± 2 kJ/mol, ΔE -205 ± 2 kJ/mol  (substitution at carbon)
* C=CC([CH-]Cl)CC#N, barrier 92 ± 2 kJ/mol, ΔE 1 ± 2 kJ/mol  (addition)
* CC#N.[CH-]=C/C=C\Cl, barrier 96 ± 2 kJ/mol, ΔE 82 ± 2 kJ/mol  (hydrogen transfer between molecules)

* * *

**C=C/C=C/C(=C)C.[CH2-]C#N**
* C=C(C)C(/C=C\[CH2-])CC#N, barrier 15 ± 3 kJ/mol, ΔE -61 ± 3 kJ/mol  (addition)
* C=C/C=C/C(=C)[CH2-].CC#N, barrier 35 ± 3 kJ/mol, ΔE -6 ± 3 kJ/mol  (hydrogen transfer between molecules)
* C=C(C)/C=C/C([CH2-])CC#N, barrier 48 ± 3 kJ/mol, ΔE 6 ± 3 kJ/mol  (addition)
* CC#N.[CH-]=C/C=C/C(=C)C, barrier 50 ± 3 kJ/mol, ΔE 38 ± 3 kJ/mol  (hydrogen transfer between molecules)
* C=C/[C-]=C/C(=C)C.CC#N, barrier 67 ± 3 kJ/mol, ΔE 33 ± 3 kJ/mol  (hydrogen transfer between molecules)
* CC#N.[CH-]=C(C)/C=C/C=C, barrier 89 ± 3 kJ/mol, ΔE 76 ± 3 kJ/mol  (hydrogen transfer between molecules)

* * *

**C=C/C=C/F.[CH2-]C#N**
* N#CCC/C=C\[CH-]F, barrier 34 ± 2 kJ/mol, ΔE -38 ± 2 kJ/mol  (addition)
* C=C/C=[C-]/F.CC#N, barrier 45 ± 2 kJ/mol, ΔE 11 ± 3 kJ/mol  (hydrogen transfer between molecules)
* [CH2-]C(/C=C/F)CC#N, barrier 78 ± 2 kJ/mol, ΔE 35 ± 2 kJ/mol  (addition)
* CC#N.[CH-]=C/C=C/F, barrier 100 ± 2 kJ/mol, ΔE 87 ± 2 kJ/mol  (hydrogen transfer between molecules)

* * *

**C=C/C=C/SC.[CH2-]C#N**
* CS/C=C/[CH-]CCC#N, barrier 34 ± 3 kJ/mol, ΔE -77 ± 3 kJ/mol  (addition)
* [CH2-]/C=C\C(CC#N)SC, barrier 37 ± 3 kJ/mol, ΔE -53 ± 3 kJ/mol  (addition)
* C=CC([CH-]SC)CC#N, barrier 49 ± 3 kJ/mol, ΔE -5 ± 3 kJ/mol  (addition)
* C=C/C=C/S[CH2-].CC#N, barrier 59 ± 3 kJ/mol, ΔE 36 ± 3 kJ/mol  (hydrogen transfer between molecules)
* C=C/C=[C-]/SC.CC#N, barrier 59 ± 3 kJ/mol, ΔE 28 ± 3 kJ/mol  (hydrogen transfer between molecules)
* [CH2-]C(/C=C/SC)CC#N, barrier 75 ± 3 kJ/mol, ΔE 51 ± 3 kJ/mol  (addition)
* C=[C-]/C=C/SC.CC#N, barrier 87 ± 3 kJ/mol, ΔE 76 ± 3 kJ/mol  (hydrogen transfer between molecules)
* C=C/[C-]=C/SC.CC#N, barrier 92 ± 3 kJ/mol, ΔE 56 ± 3 kJ/mol  (hydrogen transfer between molecules)

* * *

**C=C/C=C/CN.[CH2-]C#N**
* [CH2-]/C=C/C(CN)CC#N, barrier 47 ± 3 kJ/mol, ΔE -22 ± 3 kJ/mol  (addition)
* [CH2-]/C=C\C(CN)CC#N, barrier 47 ± 3 kJ/mol, ΔE -25 ± 3 kJ/mol  (addition)
* C=CC([CH-]CN)CC#N, barrier 91 ± 3 kJ/mol, ΔE 47 ± 3 kJ/mol  (addition)
* [CH2-]C(/C=C/CN)CC#N, barrier 96 ± 3 kJ/mol, ΔE 73 ± 3 kJ/mol  (addition)
* C=C/[C-]=C/CN.CC#N, barrier 98 ± 3 kJ/mol, ΔE 84 ± 3 kJ/mol  (hydrogen transfer between molecules)
* C=C/C=[C-]/CN.CC#N, barrier 117 ± 3 kJ/mol, ΔE 100 ± 3 kJ/mol  (hydrogen transfer between molecules)

* * *

**C=C/C=C\CF.[CH2-]C#N**
* [CH2-]/C=C\C(CF)CC#N, barrier 33 ± 3 kJ/mol, ΔE -66 ± 3 kJ/mol  (addition)
* C=C/[C-]=C\CF.CC#N, barrier 69 ± 3 kJ/mol, ΔE 44 ± 3 kJ/mol  (hydrogen transfer between molecules)
* C=C/C=[C-]\CF.CC#N, barrier 70 ± 3 kJ/mol, ΔE 44 ± 3 kJ/mol  (hydrogen transfer between molecules)
* [CH2-]C(/C=C\CF)CC#N, barrier 76 ± 3 kJ/mol, ΔE 38 ± 3 kJ/mol  (addition)
* CC#N.[CH-]=C/C=C\CF, barrier 77 ± 3 kJ/mol, ΔE 63 ± 3 kJ/mol  (hydrogen transfer between molecules)

* * *

**C=C/C=C/CF.[CH2-]C#N**
* N#CCC[CH-]/C=C/CF, barrier 21 ± 3 kJ/mol, ΔE -94 ± 3 kJ/mol  (addition)

* * *

**C=C/C=C/N(C)C.O=P([O-])(O)O**
* C/C=C/C(OP(=O)([O-])O)N(C)C, barrier 173 ± 4 kJ/mol, ΔE -2 ± 4 kJ/mol  (addition)
* CN(C)/C=C/CCOP(=O)([O-])O, barrier 197 ± 4 kJ/mol, ΔE 12 ± 4 kJ/mol  (addition)
* C=C/C=C/[N-]C.COP(=O)(O)O, barrier 359 ± 4 kJ/mol, ΔE 95 ± 4 kJ/mol  (substitution at carbon)
* C#C.C=CN(C)C.O=P([O-])(O)O, barrier 492 ± 4 kJ/mol, ΔE 186 ± 4 kJ/mol  (loss of acetylene)

* * *

**C=CC=C.O=P([O-])(O)O**
* C=CCCOP(=O)([O-])O, barrier 123 ± 3 kJ/mol, ΔE -14 ± 3 kJ/mol  (addition)
* C=CC(C)OP(=O)([O-])O, barrier 151 ± 3 kJ/mol, ΔE -26 ± 3 kJ/mol  (addition)
* C/C=C/COP(=O)([O-])O, barrier 299 ± 3 kJ/mol, ΔE -15 ± 3 kJ/mol  (addition)

* * *

**C=C/C=C/CN.[F-]**
* C=C[CH-]/C=C\N.F, barrier 50 ± 2 kJ/mol, ΔE 45 ± 2 kJ/mol  (hydrogen transfer between molecules)
* C=C[CH-]/C=C/N.F, barrier 74 ± 2 kJ/mol, ΔE 72 ± 2 kJ/mol  (hydrogen transfer between molecules)
* C=C/C=[C-]/CN.F, barrier 205 ± 2 kJ/mol, ΔE 105 ± 2 kJ/mol
* NCF.[CH-]=CC=C, barrier 311 ± 2 kJ/mol, ΔE 212 ± 2 kJ/mol  (substitution at carbon)
* C=CF.[CH-]=CCN, barrier 326 ± 2 kJ/mol, ΔE 280 ± 2 kJ/mol  (substitution at carbon)

* * *

**C=C/C=C/CCl.[F-]**
* C=C[CH-]/C=C\Cl.F, barrier 17 ± 2 kJ/mol, ΔE 13 ± 2 kJ/mol  (hydrogen transfer between molecules)
* C=C/C=C/CF.[Cl-], barrier 46 ± 2 kJ/mol, ΔE -96 ± 2 kJ/mol  (substitution at carbon)
* C=C/C=C/F.[CH2-]Cl, barrier 255 ± 2 kJ/mol, ΔE 215 ± 2 kJ/mol  (substitution at carbon)

* * *

**C=C/C=C/Br.[OH3+]**
* C[CH+]/C=C/Br.O, barrier 4 ± 2 kJ/mol, ΔE -61 ± 2 kJ/mol  (hydrogen transfer between molecules)